Isomers, calculated energies in kcal/mol (gas phase, no zero-point energy; best shapes found; ±0.6 kcal/mol)

| isomer | energy |
|---|---|
| CN(C)/C=[NH+]\CC[SiH3] | 0.0 |
| C[N+](C)=CC([SiH3])CN | 5.7 |
| CN(C)CC([SiH3])C=[NH2+] | 10.6 |
| C/N=C\C([SiH3])C[NH2+]C | 22.1 |
| C[N+](C)=CC([SiH2-])C[NH3+] | 41.8 |